Easiest calculated reactions found for COCc1ccc[nH]1, by partner (gas phase, electronic energies; relative to separate molecules; machine-learned potential, ±0.8 kcal/mol)

barrier and reaction energy in kcal/mol
ozone → COC[C@@]12NC=C[C@@H]1OOO2   3.7   -38.5
hydrogen chloride → COCC1(Cl)C=CCN1   17.1   6.7
nitrone → COCC1=C[C@@H]2ON(C)C[C@@H]2N1   24.1   -8.0
formic acid → COCC1(OC=O)CC=CN1   27.1   5.4
phenol → COCC1=C[C@@H]([C@H]2C=CC=CC2=O)CN1   37.7   19.2
1,3-butadiene → C=C[C@@H](C)[C@H]1C=CN/C1=C\OC   42.0   -1.0
silane → COCC1([SiH3])C=CCN1   42.2   2.0